Calculated reactions, lowest barriers found (gas phase, electronic energies; reactants and products apart; closed-shell steps only; from a machine-learned potential)

Start: C=CC(=N)N.CCNC(N)=S

| product | reaction energy (eV) | barrier (eV) |
|---|---|---|
| CC/N=C(\N)SC(C)C(=N)N | -0.45 ± 0.03 | 1.34 ± 0.03 |
| CCNC(=N)SC(C)C(=N)N | -0.45 ± 0.03 | 1.55 ± 0.03 |


Start: CC[C@]1(C)COC[C@@H]1C

| product | reaction energy (eV) | barrier (eV) |
|---|---|---|
| C=C(C)C(C)(CC)CO | 0.36 ± 0.02 | 3.68 ± 0.02 |
| CCC(C)(C)C(C)C=O | -0.08 ± 0.02 | 3.94 ± 0.09 |
| CC[C@@H]1[C@@H](C)CO[C@@H]1C | -0.12 ± 0.02 | 5.43 ± 0.02 |


Start: CC(C)=NC=O.O=C1CSC1=S

| product | reaction energy (eV) | barrier (eV) |
|---|---|---|
| CC1(C)N=COSC12SCC2=O | -0.35 ± 0.04 | 1.27 ± 0.04 |
| CC(C)(NC=O)OC1=CSC1=S | -0.13 ± 0.04 | 1.39 ± 0.04 |
| CC(C)(N=C=O)C1(O)CSC1=S | -1.33 ± 0.04 | 1.66 ± 0.04 |
| CC(C)(/N=C\O)C1SC(=S)C1=O | -0.61 ± 0.04 | 1.68 ± 0.04 |
| CC1(C)/N=C\OSCC(=O)C1=S | 0.19 ± 0.04 | 2.55 ± 0.04 |


Start: CC1(N)C[SiH2]1.SC1=CCNC1

| product | reaction energy (eV) | barrier (eV) |
|---|---|---|
| C[C@]1(N[C@]2(S)CCNC2)C[SiH2]1 | -0.63 ± 0.03 | 2.35 ± 0.03 |


Start: CP(C)C(Br)CO

| product | reaction energy (eV) | barrier (eV) |
|---|---|---|
| C[PH]1(C)OCC1Br | 0.81 ± 0.02 | 1.96 ± 0.02 |
| CC(CO)P(C)Br | -0.60 ± 0.02 | 2.47 ± 0.02 |
| CP(C)C(O)CBr | 0.10 ± 0.02 | 2.57 ± 0.02 |
| C=C(Br)P(C)C.O | 0.54 ± 0.02 | 2.93 ± 0.02 |
| C=CBr.CP(C)O | 0.39 ± 0.02 | 3.46 ± 0.02 |
| C=O.CP(C)CBr | 0.89 ± 0.02 | 4.08 ± 0.02 |
| CP(C)C(Br)C=O.[H][H] | 1.19 ± 0.02 | 4.15 ± 0.02 |
| CP(C)OCCBr | -0.29 ± 0.02 | 4.30 ± 0.02 |


Start: C[C@H]1N[C@@H]1N=C=S

| product | reaction energy (eV) | barrier (eV) |
|---|---|---|
| CC1C=N1.N#CS | 1.63 ± 0.02 | 1.68 ± 0.02 |
| CC1C=NC(=S)N1 | -1.03 ± 0.02 | 1.89 ± 0.02 |
| CC(C=N)SC#N | -0.45 ± 0.02 | 2.35 ± 0.02 |
| C/C=C/NSC#N | 0.08 ± 0.02 | 2.57 ± 0.02 |
| CC(=N)/C=N\C=S | 0.13 ± 0.02 | 2.72 ± 0.02 |
| CC1NC=NC1=S | -1.00 ± 0.02 | 2.80 ± 0.02 |